Isomers by computed energy, eV (gas phase, electronic energies; best shapes found; ±0.02 eV)

CN=C=C(O)C=N < CN(O)C#CC=N < C[N+]([O-])=C=CC=N < CN([O-])C#CC=[NH2+]
0.00, 1.99, 2.02, 2.29

---

C[C@H]1CC(=O)[C@H](C)N1 < C/C=N/C(C)C(C)=O < C=C1O[C@H](C)N[C@@H]1C < C=C(O)C(C)/N=C/C < C=CNC(C)C(=C)O
0.00, 0.40, 0.51, 0.81, 1.12

---

CCC(C)(C)C(C)C(C)=O < CC1C(C)(C)COC1(C)C < CC(C)C(C)C(C)(C)C=O < C=C(C)C(C)C(C)(C)CO < C=C(C)COC(C)(C)CC
0.00, 0.04, 0.32, 0.72, 0.91

---

CC(Cl)CN(C)C=S < CN1C[C@](C)(Cl)[C@@H]1S < C[NH+]1CC(C)(Cl)C1[S-]
0.00, 0.89, 1.57

---

O=C(O)Cc1ccnc(O)c1 < O=C(O)Cc1cc[nH]c(=O)c1 < O=C(O)CC1=CC(=O)N=CC1 < O=C(O)CC1=CC=NC(=O)C1 < O=C1CC2=CC=N[C@H](O)[C@H]2O1 < OC1=CC2=C[C@H](O)O[C@@H]2C=N1
0.00, 0.01, 0.95, 0.99, 1.53, 2.27

---

CC(C)C1(C(C)C)PS1 < CPC(C)C(=S)C(C)C < CS[C@]1(C(C)C)P[C@@H]1C < CS/C(=C(\C)P)C(C)C
0.00, 0.45, 0.68, 0.85

---

COS(C)(=O)=O < C=S(=O)(O)OC < CS1(=O)(O)CO1
0.00, 2.11, 2.97

---

O=NO/C=C/B(O)O < O=[N+]([O-])/C=C/B(O)O < [O-][N+](O)=C=CB(O)O < [O-]/[N+](O)=C/C1OB1O
0.00, 0.11, 1.61, 2.02

---

C=C1C=CB(O)O1 < C#C/C=C\B(O)O < C=C=C=CB(O)O < C#CCC1OB1O
0.00, 1.01, 1.32, 2.68

---

COCC(=O)CCN < COCC1CCNO1 < CO/C=C\CCNO < C=CC(COC)ON
0.00, 1.53, 1.96, 2.27